Calculated start, saddle point and product (gas phase, no zero-point energy; ±1.2 kJ/mol)

C=C(CO)CC[O-] → C=C(C[O-])CCO ([1,6] hydrogen shift)

16
reactant, positions in Å
C 1.83 0.84 0.73
C 0.78 0.36 0.06
C -0.63 0.79 0.35
C -1.63 -0.39 0.55
O -1.89 -1.10 -0.58
C 0.95 -0.69 -1.02
O 0.03 -0.57 -2.06
H 1.71 1.54 1.55
H 2.84 0.52 0.49
H -1.00 1.36 -0.51
H -0.64 1.44 1.23
H -2.54 0.07 0.98
H -1.21 -1.01 1.37
H 0.85 -1.67 -0.53
H 1.97 -0.63 -1.42
H -0.87 -0.81 -1.57

16
transition state, 3 kJ/mol above the reactant
C 1.84 0.85 0.74
C 0.79 0.35 0.06
C -0.62 0.79 0.34
C -1.62 -0.37 0.51
O -1.90 -1.06 -0.65
C 0.96 -0.70 -1.02
O 0.02 -0.58 -2.03
H 1.70 1.56 1.55
H 2.85 0.54 0.51
H -0.97 1.37 -0.52
H -0.63 1.43 1.22
H -2.54 0.07 0.93
H -1.22 -1.04 1.30
H 0.88 -1.68 -0.51
H 1.99 -0.64 -1.41
H -1.00 -0.85 -1.42

16
product, 1 kJ/mol relative to the reactant
C 1.83 0.85 0.75
C 0.80 0.35 0.06
C -0.61 0.78 0.32
C -1.61 -0.37 0.52
O -1.92 -1.05 -0.66
C 0.97 -0.69 -1.04
O 0.06 -0.55 -2.05
H 1.68 1.57 1.56
H 2.85 0.56 0.53
H -0.96 1.36 -0.55
H -0.64 1.43 1.20
H -2.53 0.05 0.94
H -1.19 -1.05 1.28
H 0.89 -1.68 -0.52
H 2.03 -0.63 -1.38
H -1.13 -0.88 -1.34

Changing bonds at start, saddle and product (Å; atoms numbered as listed): O7–H16 1.05, 1.22, 1.43; O5–H16 1.45, 1.19, 1.06